Isomers by computed energy, eV (gas phase, electronic energies; best shapes found; ±0.03 eV)

isomer,energy
NC(=O)[C@@H]1NC(=O)[C@@H]1Oc1ccccc1,0.00
NC(=O)[C@@H]1N=C(O)[C@@H]1Oc1ccccc1,0.65
O=C1N[C@@H]2C=CC=C[C@H]2O[C@H]2C(=O)N[C@@H]12,1.32

isomer,energy
C/C=C(\C)CC(=N)CC,0.00
C=C[C@@]1(C)C[C@]1(N)CC,0.69
C=C=C(C)C(C)(N)CC,0.83

isomer,energy
O=C1N[C@@H]([SiH3])[C@@H]1Cc1ccccc1,0.00
N=C([SiH3])C(C=O)Cc1ccccc1,0.51
OC1=N[C@@H]([SiH3])[C@@H]1Cc1ccccc1,0.65
O=C1N[C@H]2[SiH2][C@@H]3C=CCC(=C3)C[C@H]12,1.37

isomer,energy
C/N=C/SCC(=O)F,0.00
COC1(F)CSC=N1,0.07
COC1N=C(F)CS1,0.47
COC/C(F)=N\C=S,1.27
[C-]#[N+]C(F)(CS)OC,1.30